Isomers, calculated energies in kcal/mol (electronic energies, gas phase; best shapes found; from a machine-learned potential, ±0.6 kcal/mol)

CCN1[SiH2]NCC1=O  0.0
C=N[SiH2]N(C=O)CC  23.3
CCN1[SiH2]NC=C1O  30.8
CCN[SiH2]NC=C=O  38.0
CC/N=[SiH]/NCC=O  49.4
CC[N+]1=C(O)CN[SiH-]1  49.6
C/C=N/[SiH2]NC[C]O  80.1

---

C[C@H](S)O[C@@]1(F)CCCO1  0.0
C=CC[C@](O)(F)O[C@H](C)S  10.5
CC(S)O/C(F)=C\CCO  22.6